Calculated barriers (gas phase, electronic energies; machine-learned potential)

reaction, barrier (kcal/mol)
CC(C)(CO)/N=N/CS>>CC(C)(CO)NN1CS1  33.2 ± 0.7
CC(C)(CO)/N=N/CS>>CC(C)(CO)/N=[NH+]/C[S-]  35.7 ± 0.6
CC(C)(CO)/N=N/CS>>C=O.CC(C)=NNCS  36.5 ± 0.6
CC(C)(CO)/N=N/CS>>CS/N=N\C(C)(C)CO  76.3 ± 2.1
CC(C)(CO)/N=N/CS>>C=O.CC(C)/N=N/CS  95.4 ± 0.6
CC/C(CCl)=C(/CC)OC>>C=C(CC)/C(=C/C)OC.Cl  42.0 ± 0.7
CC/C(CCl)=C(/CC)OC>>CC=C=C(CC)CCl.CO  79.0 ± 0.7
CC/C(CCl)=C(/CC)OC>>C=O.CC/C=C(/CC)CCl  98.8 ± 0.7